Calculated relative energies of isomers, kcal/mol (electronic energies, gas phase; best shapes found; ±0.7 kcal/mol)

CCCC/C=N/C(=S)NCO  0.0
C=C/N=C(/NCO)SCCC  11.1
CCCSC1(NCO)CC=N1  31.1

O=C1SC1CO/C=C\O  0.0
O=CCOCC1=C(O)S1  33.1
O=CCOCC([S-])=C=[OH+]  49.1

CC1=C(S)CNC1Br  0.0
C[C@@H]1C(=S)CN[C@H]1Br  1.2
C[C@@H]1C(S)=CN[C@H]1Br  1.9
C/C=C(\S)C/N=C\Br  18.1
C/C=C(/S)C/N=C/Br  23.3
C[C@H]1[C@H](Br)N2C[C@@]12S  38.6

C/N=C1\O[C@@H](C)C[C@H]1N(C)C  0.0
C=CO/C(=N\C)C(C)N(C)C  23.9
C=CO/C(NC)=C(\C)N(C)C  30.1